Lowest calculated barriers found (gas phase, electronic energies; products apart; ±4 kJ/mol)

# N#CCC(N)(C#N)CCC(=O)O

| product | barrier (kJ/mol) | reaction energy (kJ/mol) |
|---|---|---|
| N#CCC1(C#N)CCC(O)(O)N1 | 187 | 30 |
| N#CCC1(C#N)CCC(=O)N1.O | 206 | 24 |
| N#CCC(=N)CCC(=O)O.[C-]#[NH+] | 229 | 154 |
| C=C=N.N#CC(=N)CCC(=O)O | 239 | 189 |
| N.N#CC/C(C#N)=C/CC(=O)O | 312 | 68 |
| CCC(N)(C#N)CC#N.O=C=O | 327 | -23 |
| N#CC1(CCC(=O)O)C[C]NN1 | 357 | 237 |
| N#CC(N)(C=C=N)CCC(=O)O | 406 | 114 |